Calculated reactions (gas phase, electronic energies; relative to separate molecules; closed-shell steps only)

reactant: CN1NC[CH:2]=[CH:1]1.OC(=[CH2:3])[N:4]1C[O:5]1
product: CN1NC[C@H:2]2[C@@H:1]1[CH2:3]C(O)=[N:4]C[O:5]2
bonds: broken N4-O5; formed C1-C3, C2-O5
barrier: 22.3 ± 2.2 kcal/mol

reactant: CO[CH2:3]C/[CH:1]=[S+:2]/C
product: CO[CH:3]1C[CH2:1][S+:2]1C
bonds: broken C3-H4; formed C1-H4, S2-C3
barrier: 31.1 ± 0.5 kcal/mol

reactant: CO[CH2:3][CH2:1]/C=[S+:2]/C
product: CO[CH2:3][S+:2](C)C=[CH2:1]
bonds: broken C1-C3; formed S2-C3
barrier: 31.9 ± 0.5 kcal/mol

reactant: C/[S+]=C/[CH2:1]C[O:2]C
product: CS/C=[CH:1]/C[OH+:2]C
bonds: broken C1-H3; formed H3-O2
barrier: 33.4 ± 0.5 kcal/mol

reactant: CO[CH2:4][CH2:1]/[CH:2]=[S+:3]/C
product: CO[CH:4]1[CH:2]([CH3:1])[S+:3]1C
bonds: broken C1-C4, C4-H5; formed C1-H5, C2-C4, S3-C4
barrier: 41.7 ± 0.5 kcal/mol

reactant: C/[S+:2]=[CH:1]/CC[O:3][CH3:4]
product: C[S+:2]([CH:1]1CC[O:3]1)[CH3:4]
bonds: broken O3-C4; formed C1-O3, S2-C4
barrier: 54.8 ± 0.5 kcal/mol

reactant: C/[S+:2]=C/[CH2:1][CH2:3][O:4][CH3:5]
product: C[S+:2](C=[CH2:1])[CH3:5].[CH2:3]=[O:4]
bonds: broken C1-C3, O4-C5; formed S2-C5
barrier: 66.4 ± 0.5 kcal/mol

reactant: CN(N)C(=[CH2:1])[N:2](C)[C:3](C)(N)[OH:4]
product: CN(N)/C([CH3:1])=[N:2]\C.C[C:3](N)=[O:4]
bonds: broken N2-C3, O4-H5; formed C1-H5
barrier: 28.4 ± 0.8 kcal/mol

reactant: CN(N)C(=[CH2:1])[N:2](C)[C:3](C)(O)[NH2:4]
product: CN(N)/C([CH3:1])=[N:2]/C.C[C:3](O)=[NH:4]
bonds: broken N2-C3, N4-H5; formed C1-H5
barrier: 43.3 ± 0.8 kcal/mol

reactant: C=C(N(C)N)N(C)[C:1](O)([CH3:2])[NH2:3]
product: C=C(N(C)N)N(C)[C:1](O)=[CH2:2].[NH3:3]
bonds: broken C1-N3, C2-H4; formed N3-H4
barrier: 75.5 ± 0.8 kcal/mol

reactant: CC(CF)CCCN([NH2:1])[SH:2]
product: CC(CF)CCCN([NH3+:1])[S-:2]
bonds: broken S2-H3; formed N1-H3
barrier: 34.0 ± 0.7 kcal/mol

reactant: CC(CF)CC[CH2:1][N:2](N)[SH:3]
product: CC(CF)CC/[CH:1]=[N:2]\N.[SH2:3]
bonds: broken C1-H4, N2-S3; formed S3-H4
barrier: 49.7 ± 2.1 kcal/mol

reactant: C[CH:1](CCCN(N)S)[CH2:2][F:3]
product: C[C:1](CCCN(N)S)=[CH2:2].[FH:3]
bonds: broken C1-H4, C2-F3; formed F3-H4
barrier: 66.8 ± 0.7 kcal/mol

reactant: C[CH:1]([CH2:2][F:3])[CH2:4]CCN(N)S
product: C[CH:1]([CH2:2][CH2:4]CCN(N)S)[F:3]
bonds: broken C1-C4, C2-F3; formed C1-F3, C2-C4
barrier: 92.8 ± 0.7 kcal/mol

reactant: C=C=C(O)/[CH:1]=N/[C@H:2]1[C@H](O)[C@@H:3]1[CH3:4]
product: C=C=C(O)[CH2:1]/N=[CH:2]/C(O)[CH:3]=[CH2:4]
bonds: broken C2-C3, C4-H5; formed C1-H5
barrier: 60.9 ± 0.8 kcal/mol

reactant: C=C(C)[C@@]1(C)[SiH2]C[C@:1]2([Br:2])[CH2:3][N:4]12
product: C=C(C)C1(C)[SiH2]C[C:1]([CH2:3][Br:2])=[N:4]1
bonds: broken C1-Br2, C3-N4; formed Br2-C3
barrier: 46.8 ± 0.8 kcal/mol

reactant: C=C(C)[C@@]1(C)[SiH2]C[C@:1]2([Br:2])[CH2:3][N:4]12
product: C=C(C)C1(C)[SiH2]C[C:1]2=[CH:3][NH+:4]12.[Br-:2]
bonds: broken C1-Br2, C3-H5; formed N4-H5
barrier: 64.7 ± 0.8 kcal/mol

reactant: C[C:1](N1SN1Cl)=[S:2].N1OC([OH:3])=[N:4]1
product: C[C:1](N1SN1Cl)([SH:2])[N:4]1NOC1=[O:3]
bonds: broken O3-H5; formed C1-N4, S2-H5
barrier: 9.8 ± 0.8 kcal/mol

reactant: CC(=S)N1SN1Cl.N1OC([OH:1])=[N:2]1
product: CC(=S)N1SN1Cl.N1OC(=[O:1])[NH:2]1
bonds: broken O1-H3; formed N2-H3
barrier: 26.2 ± 0.8 kcal/mol

reactant: [O-][CH:1](C(F)(F)F)[F:2]
product: O=[CH:1]C(F)(F)F.[F-:2]
bonds: broken C1-F2
barrier: 17.0 ± 0.5 kcal/mol

reactant: FC([O-:1])[C:2](F)(F)[F:3]
product: FC1[O:1][C:2]1(F)F.[F-:3]
bonds: broken C2-F3; formed O1-C2
barrier: 51.5 ± 0.5 kcal/mol

reactant: [O-][CH:1](F)[C:2](F)(F)[F:3]
product: O=[C:1](F)[CH:2](F)F.[F-:3]
bonds: broken C1-H4, C2-F3; formed C2-H4
barrier: 76.4 ± 0.5 kcal/mol